Calculated relative energies of isomers, kcal/mol (gas phase, no zero-point energy; best shapes found; ±1 kcal/mol)

isomer,energy
C=CC(OCCC=N)c1ccncc1,0.0
C=CC(OC/C=C/N)c1ccncc1,0.1
C=C/C(OC/C=C/N)=C1/C=CN=CC1,24.0